Calculated reaction energies (electronic energies, gas phase; reactants and products apart; closed-shell steps only; from a machine-learned potential, ±3 kJ/mol)

reaction, reaction energy (kJ/mol)
CC(=O)C1C=C1.PCC(P)=S>>CC(=O)[C@H]1C[C@@H]1PCC(P)=S  -230
CC(=O)C1C=C1.PCC(P)=S>>CC(OPCC(P)=S)C1C=C1  -70
CC(=O)C1C=C1.PCC(P)=S>>C1=CC1.CC(=O)PC(=S)CP  16
CCC1=C(Br)C1F>>CCC1=CC1(F)Br  -6
CCC1=C(Br)C1F>>CCC(Br)=C=CF  -37
CCC1=C(Br)C1F>>C/C=C1C=C/1Br.F  107
CCC1=C(Br)C1F>>C/C=C1C=C\1Br.F  107
CO[C@H](O)[C@@H](C)CS>>CC(C=O)CS.CO  60
CO[C@H](O)[C@@H](C)CS>>CO/C=C(/C)CS.O  73
CO[C@H](O)[C@@H](C)CS>>C=C(C)C(O)OC.S  87
CO[C@H](O)[C@@H](C)CS>>C.CC(CS)C(=O)O  -78
C=C(C=S)C(C)(Cl)CC>>CCC(C)(Cl)C1=CSC1  -6
C=C(C=S)C(C)(Cl)CC>>C=C(C=S)C(=C)CC.Cl  69
C=C(C=S)C(C)(Cl)CC>>C=C1[C@H](S)CC[C@@]1(C)Cl  -68
C=C(C=S)C(C)(Cl)CC>>C/C=C(/C)Cl.C=C=CS  155
C=C(C=S)C(C)(Cl)CC>>C=C(Cl)CC.C=C=CS  166
C=C(C=S)C(C)(Cl)CC>>CC1(Cl)CCC/C1=C\S  -77
C#CC(C#CNC)SC>>C#CC=C=CNC.C=S  83
C#CC(C#CNC)SC>>C=C=CC#CNC.C=S  85
C#CC(C#CNC)SC>>C=C1C(=C=NC)C1SC  -31
CC[C@H]1[C@@H](CO)CN1N>>C=CCO.CC/C=N/N  51
CC[C@H]1[C@@H](CO)CN1N>>C/C=C/C(CO)CNN  0
CC[C@H]1[C@@H](CO)CN1N>>CCC1=NCC1CO.N  -35
CC[C@H]1[C@@H](CO)CN1N>>C=O.CCC1CCN1N  90
CC[C@H]1[C@@H](CO)CN1N>>CC[C@H](N=N)[C@H](C)CO  -36
CC(C/C(=C\Cl)CN)NO>>CC(C/C(=C\Cl)CN)[NH2+][O-]  98
CC(C/C(=C\Cl)CN)NO>>C.NC/C(=C/Cl)C/C=N\O  47
ONC1COC=N1>>N=COC/C=N\O  16
ONC1COC=N1>>C1O[C@H]2N[C@@H]1NO2  28
ONC1COC=N1>>N=COC/C=N/O  16
ONC1COC=N1>>N=C1COC=N1.O  -133
ONC1COC=N1>>C/C(=N\C=O)NO  -41
ONC1COC=N1>>C1=NCOC1.N=O  171
C=C(CCN)C(C)(O)CC>>C=C(C)C(C)(O)CC.C=N  87
C=C(CCN)C(C)(O)CC>>CC[C@]1(C)O[C@]1(C)CCN  26
C=C(CCN)C(C)(O)CC>>C=CC(=C)C(C)(O)CC.N  55
C=C(CCN)C(C)(O)CC>>C.C=C(CCN)C(=O)CC  14
C=C(CCN)C(C)(O)CC>>C=C(CCN)C(C)=O.CC  24
CC(N)=C=C(C)C(C)CS>>CC(=[NH2+])/C=C(\C)C(C)C[S-]  86
CC(N)=C=C(C)C(C)CS>>CC(=N)/C=C(/C)C(C)CS  -64
CCC[C@H]1SC[C@@H]1F>>CC/C=C/C(F)CS  18
CCC[C@H]1SC[C@@H]1F>>C=S.CCC/C=C\F  144
CCC[C@H]1SC[C@@H]1F>>C=CF.CCCC=S  127
CCC[C@H]1SC[C@@H]1F>>CCCC1C=CS1.F  76
CCC[C@H]1SC[C@@H]1F>>CCC/C=C(/F)CS  22
C=NN(S)C(=O)C#N>>C=N/N=C(\C#N)OS  76
C=NN(S)C(=O)C#N>>C#N.N#C/C(O)=N\S  -33
C=NN(S)C(=O)C#N>>C=NN1SC1(O)C#N  81
C=NN(S)C(=O)C#N>>C=NN1SC(=N)C1=O  17
C=NN(S)C(=O)C#N>>C=NN1S[NH+]=C=C1[O-]  162
C=NN(S)C(=O)C#N>>O=C=C=NC/N=N\S  213
C=NN(S)C(=O)C#N>>C=NN=S.N#CC=O  185